Isomers by computed energy, kcal/mol (gas phase, no zero-point energy; best shapes found; machine-learned potential)

C=C(C)C([O-])O  0.0
C=C(C)CO[O-]  71.7 ± 0.3
C=C([CH2-])COO  82.0 ± 0.3
C[C-]1COOC1  90.4 ± 0.3

---

N=COCCCN=C=CO  0.0
N=CN(C#CO)CCCO  7.3 ± 0.7
NC1OCCCN1C#CO  8.3 ± 0.7
NC1=[N+](/[C-]=C/O)CCCO1  9.7 ± 0.8
N=COCCCNC#CO  15.8 ± 0.7